Calculated barriers for different R in [R]CN=C with methyl vinyl ether (addition) (electronic energies, gas phase; relative to separate molecules; lowest routes found; machine-learned potential, ±3 kJ/mol)

R = cyanomethyl: C=COC.C=NCCC#N → COC(C)C/N=C/CC#N

| R | barrier (kJ/mol) | reaction energy (kJ/mol) |
|---|---|---|
| dimethylamino | 139 | -152 |
| cyanomethyl | 147 | -102 |
| chloromethyl | 152 | -105 |
| H | 151 | -95 |
| 2-furyl | 140 | -123 |
| hydroxymethyl | 148 | -114 |
| 2-hydroxyethyl | 158 | -112 |
| acetyl | 131 | -115 |
| methylsulfinyl | 156 | -93 |
| allyl | 145 | -111 |